Addition: 25 computed examples (gas phase, electronic energies; relative to the pair in contact; closed-shell steps only)

reaction energy in kcal/mol
- C=C(C)C.C=[NH2+] → C=C(C)CC[NH3+]: -24.5 ± 0.4
- C/C=C\c1cccs1.C=[NH2+] → C/C=C\C1=[S+]C(CN)C=C1: -11.1 ± 0.7
- C#CC/C=C\C.C=[OH+] → C#CCC(C=C)C[OH2+]: -10.4 ± 0.3
- C=C/C=C/C(C)=O.C=C[O-] → C/C([O-])=C/C=C/CCC=O: -24.1 ± 0.4
- C/C=C/c1ccncc1.[OH-] → CC(O)C=C1C=C[N-]C=C1: -12.7 ± 0.7
- C=CC.[OH-] → [CH2-]C(C)O: +8.1 ± 0.2
- C=C/C=C/C(C)C.[CH2-]C#N → [CH2-]/C=C/C(CC#N)C(C)C: -0.4 ± 0.7
- C=C/C=C/c1ccc([N+](=O)[O-])cc1.C[O-] → COC/C=C/C=C1C=CC(=[N+]([O-])[O-])C=C1: -23.8 ± 1.1
- C=C/C=C/C(C)=O.O=N[O-] → C/C([O-])=C/C=C\CON=O: +7.8 ± 0.8
- C#CC(=C)C.[C-]#N → C=C(C)/[C-]=C\C#N: -10.8 ± 0.5
- C/C=C\C#N.O=[N+]=O → C=CC(C#N)O[NH+]=O: -14.0 ± 0.6
- C=C(C)C(F)F.C=[O+]C → C/[O+]=C\CC(C)C(F)F: -30.3 ± 0.6
- C/C=C/CC.C=[NH2+] → CCCC(C)C=[NH2+]: -27.9 ± 0.5
- C=C/C=C\CF.[CH2-]C#N → [CH2-]C(/C=C\CF)CC#N: +9.1 ± 0.6
- C=C/C=C/CC(C)=O.[C-]#N → [CH2-]/C=C\C(C#N)CC(C)=O: +9.4 ± 0.7
- C=CC=C.C[O-] → C=CC(C)C[O-]: -18.7 ± 0.2
- C/C=C/CO.C=[NH2+] → CC(/C=C/O)C[NH3+]: -17.2 ± 0.5
- C=C/C=C/C(C)C.[CH2-]C#N → [CH2-]C(/C=C/C(C)C)CC#N: +16.6 ± 0.7
- C#CC/C=C\C=C.C=[NH2+] → C#CCC(C=[NH2+])/C=C\C: -25.5 ± 0.6
- C=CC=C.O=P([O-])(O)O → C=CCCOP(=O)([O-])O: -3.3 ± 0.6
- C=C(C)c1ccc(C)cc1.[NH4+] → C=C(C)[C@H]1C=CC(C)=C[C@@H]1[NH3+]: +21.8 ± 0.8
- C=C(C)O.C=[NH2+] → C[NH2+]CC(C)=O: -27.3 ± 0.4
- C=C/C=C/O.[C-]#N → N#CC[CH-]/C=C/O: +32.4 ± 0.5
- C/C=C\c1ccncc1.O=P([O-])(O)O → CCC(OP(=O)([O-])O)c1ccncc1: -8.6 ± 1.0
- C=C/C=C/O.CC(=O)[O-] → C=C([O-])OCC/C=C/O: +40.1 ± 0.4